Computed reactions, easiest found (electronic energies, gas phase; ±9 kJ/mol)

CC1=C(N=O)C2(C1)NS2
* C=C1CC2(NS2)/C1=N/O, barrier 119 kJ/mol; ΔE -62 kJ/mol
* C=C(C)/C(N=O)=C1\NS1, barrier 166 kJ/mol; ΔE 5 kJ/mol
* C=C1CC(NS)=C1N=O, barrier 237 kJ/mol; ΔE -38 kJ/mol